Loss of carbon monoxide: 8 computed examples (gas phase, electronic energies; products apart; closed-shell steps only; machine-learned potential, ±0.6 kcal/mol)

(reaction energy; kcal/mol)
N/C(Br)=N\C(=O)[SiH](O)Br → N/C(Br)=N/[SiH](O)Br.[C-]#[O+]: -15
C[C@@H]1CCCC(=O)[Si@H]1C → C[C@@H]1CCC[Si@H]1C.[C-]#[O+]: 2
C[C@@]12O[C@@H]1CC2=O → C=CC(C)=O.[C-]#[O+]: -26
CO[C@@](F)(C(=O)Cl)[C@@H](C)N → CO[C@@](F)(Cl)[C@@H](C)N.[C-]#[O+]: 3
C[C@@H]1C[C@@H](C=O)C=C(Cl)O1 → C[C@@H]1CC=C[C@H](Cl)O1.[C-]#[O+]: 3
N=C(F)C=O → N[C]F.[C-]#[O+]: 26
O=C=C1OCSCS1 → S=C1CSCO1.[C-]#[O+]: -22
C[C@@]1(N)C[C@H](O)CCC1=O → CCC(O)CC(C)=N.[C-]#[O+]: 17